Calculated relative energies of isomers, kJ/mol (electronic energies, gas phase; best shapes found; from a machine-learned potential)

isomer,energy
C/C(O)=C/[S-],0
C/C([O-])=C/S,54 ± 1
[CH2-]/C(O)=C/S,157 ± 2
C/C(O)=[C-]/S,199 ± 1

---

isomer,energy
C=C/C=C(\CO)C(C)O,0
C[C@@H]1O[C@@H]2C[C@@]1(CO)C2,18 ± 2
C[C@H](O)[C@@]12CO[C@@H](C1)C2,20 ± 2
C[C@H](O)[C@@]1(CO)C=CC1,38 ± 2
C[C@H](O)[C@]12CC[C@H]1OC2,65 ± 2

---

isomer,energy
N=C(CCC(=O)S)N=O,0
N=C(CCC(O)=S)N=O,13 ± 9
N=C1CC=C(O)SN1O,14 ± 9
OC12CCC(=NOS1)N2,74 ± 9
N=C(C/C=C(\O)[S-])[NH+]=O,90 ± 9

---

isomer,energy
C[C@H]1CN=C(N)[C@H](C)O1,0
C[C@H]1CNC(=N)[C@H](C)O1,7 ± 3
C/C=C/N=C(/N)C(C)O,42 ± 3
CCOC(C)CN=C=N,85 ± 3
C[C@H]1CN[C@]2(N)C[C@@H]2O1,119 ± 3
CC1=C([NH3+])[N-]CC(C)O1,238 ± 3